Calculated reactions, lowest barriers found (electronic energies, gas phase; products apart; closed-shell steps only; from a machine-learned potential)

Reactions of CC/C=C(/C)C(C)(F)F
→ C=C(F)/C(C)=C\CC.F: ΔE = +0.89 ± 0.03 eV, activation energy 2.74 ± 0.03 eV
→ C/C=C/C(C)=C(/C)F.F: ΔE = +0.65 ± 0.03 eV, activation energy 2.81 ± 0.03 eV
→ CCC(F)/C(C)=C(\C)F: ΔE = +0.22 ± 0.03 eV, activation energy 2.97 ± 0.03 eV
→ C/C=C\C(C)=C(/C)F.F: ΔE = +0.83 ± 0.03 eV, activation energy 3.16 ± 0.03 eV
→ CC[C@@H]1[C@](C)(F)[C@]1(C)F: ΔE = +0.79 ± 0.03 eV, activation energy 3.23 ± 0.03 eV
→ C=C.C=C(C)C(C)(F)F: ΔE = +1.09 ± 0.03 eV, activation energy 3.52 ± 0.09 eV
→ CCCC1(C)CC1(F)F: ΔE = +0.67 ± 0.03 eV, activation energy 3.56 ± 0.09 eV
→ C.C/C=C/C(C)=C(F)F: ΔE = +1.03 ± 0.03 eV, activation energy 3.85 ± 0.03 eV
→ C.C/C=C\C(C)=C(F)F: ΔE = +1.22 ± 0.03 eV, activation energy 4.10 ± 0.03 eV

Reactions of O=C(Cl)[C@@]1(Br)C[C@H]2S[C@H]2O1
→ O=C(Cl)C(=O)CC(Br)C=S: ΔE = +0.03 ± 0.03 eV, activation energy 2.07 ± 0.03 eV
→ O=C1S[C@@H]2C[C@@]1(Br)O[C@@H]2Cl: ΔE = -0.49 ± 0.03 eV, activation energy 2.17 ± 0.03 eV
→ O=C(Cl)C1(Br)CC(S)=CO1: ΔE = -0.02 ± 0.03 eV, activation energy 2.23 ± 0.09 eV
→ O=CC1CC(Br)=C(Cl)OS1: ΔE = +0.84 ± 0.03 eV, activation energy 2.26 ± 0.09 eV
→ O=C(Cl)[C@@]1(Br)C=C[C@@H](S)O1: ΔE = -0.01 ± 0.03 eV, activation energy 2.55 ± 0.03 eV
→ O=C(Cl)C1(Br)CC=C(S)O1: ΔE = -0.05 ± 0.03 eV, activation energy 2.56 ± 0.09 eV

Reactions of CCC(CC)ON
→ CCC(CC)[NH2+][O-]: ΔE = +0.68 ± 0.02 eV, activation energy 2.77 ± 0.09 eV
→ C/C=C/CC.NO: ΔE = +0.74 ± 0.02 eV, activation energy 2.85 ± 0.02 eV
→ CCC(C)C=O.N: ΔE = -1.35 ± 0.02 eV, activation energy 3.02 ± 0.09 eV
→ C/C=C\CC.NO: ΔE = +0.79 ± 0.02 eV, activation energy 3.07 ± 0.02 eV

Reactions of CC/C(NC)=C(\N)[SiH2]O
→ CC/C(=N\C)C(N)[SiH2]O: ΔE = -0.04 ± 0.03 eV, activation energy 2.06 ± 0.03 eV
→ CC/C(NC)=C(\[NH3+])[SiH-]O: ΔE = +2.20 ± 0.03 eV, activation energy 2.73 ± 0.03 eV